COC(=O)COC(=O)OC with 11 partners: lowest computed barriers found (electronic energies, gas phase; reactants and products apart; closed-shell steps only; from a machine-learned potential)

cyclopentadiene: COC(=O)O[C@H](C(=O)OC)[C@@H]1C=CCC1, barrier 50.4 ± 2.1 kcal/mol, ΔE -21.7 ± 0.6 kcal/mol
hydrogen sulfide: COC(=O)OCC(O)(S)OC, barrier 39.5 ± 0.8 kcal/mol, ΔE +4.3 ± 0.8 kcal/mol
methyl vinyl ether: COC(=O)COC(=O)CC(OC)OC, barrier 51.0 ± 0.6 kcal/mol, ΔE -14.6 ± 0.6 kcal/mol
N,N-dimethylvinylamine: COC(=O)O/C=C(/OC)OC(C)N(C)C, barrier 36.8 ± 1.1 kcal/mol, ΔE +13.1 ± 1.1 kcal/mol
vinyl alcohol: COC(=O)OCC(O)(CC=O)OC, barrier 23.0 ± 0.5 kcal/mol, ΔE -7.5 ± 0.5 kcal/mol
phosphine: COC(=O)COC(O)(P)OC, barrier 62.1 ± 0.8 kcal/mol, ΔE +11.9 ± 0.8 kcal/mol
hydroxylamine: COC(=O)OCC(O)(NO)OC, barrier 34.7 ± 0.8 kcal/mol, ΔE -1.9 ± 0.8 kcal/mol
hydrogen bromide: CO.COC(=O)COC(=O)Br, barrier 35.4 ± 0.8 kcal/mol, ΔE +14.0 ± 0.8 kcal/mol
nitrone: COCN(C)OC(=O)OCC(=O)OC, barrier 41.1 ± 1.0 kcal/mol, ΔE -9.9 ± 1.0 kcal/mol
phenol: CO.COC(=O)COC(=O)Oc1ccccc1, barrier 50.1 ± 0.7 kcal/mol, ΔE +7.2 ± 0.7 kcal/mol
ammonia: COC(=O)CO.COC(N)=O, barrier 35.4 ± 0.8 kcal/mol, ΔE -3.1 ± 0.8 kcal/mol